Calculated reactions (electronic energies, gas phase; closed-shell steps only; ±0.018 eV)

CC(=O)[C@@]1(C)COC[C@H]1C
* C=CCOC/C(C)=C(/C)O, activation energy 2.47 eV
* C=C(O)[C@@]1(C)COC[C@H]1C, activation energy 2.99 eV  ([1,3] hydrogen shift)
* C=C(C)C(C)(CO)C(C)=O, activation energy 3.59 eV
* CC(=O)[C@@]1(C)CO[C@@H](C)C1, activation energy 5.66 eV